Lowest calculated barriers found (gas phase, no zero-point energy; products apart; closed-shell steps only)

Reactions of C#CNC(C)C(C)C
* C=C=NC(C)C(C)C, barrier 3.14 ± 0.02 eV; ΔE = -0.70 ± 0.02 eV
* C#C/N=C/C.CCC, barrier 4.17 ± 0.03 eV; ΔE = 0.78 ± 0.02 eV
Reactions of C[C@@H]1C[C@H]1CP(C)C
* CC/C=C/CP(C)C, barrier 3.09 ± 0.09 eV; ΔE = -0.30 ± 0.02 eV
* C/C=C/CCP(C)C, barrier 3.11 ± 0.09 eV; ΔE = -0.26 ± 0.02 eV
* CC(C)=CCP(C)C, barrier 3.15 ± 0.09 eV; ΔE = -0.41 ± 0.02 eV
* C/C=C(/C)CP(C)C, barrier 3.16 ± 0.09 eV; ΔE = -0.41 ± 0.02 eV
* C=CCCCP(C)C, barrier 3.31 ± 0.02 eV; ΔE = -0.17 ± 0.02 eV
* C=CC(C)CP(C)C, barrier 3.42 ± 0.09 eV; ΔE = -0.19 ± 0.02 eV